Isomers by computed energy, kcal/mol (electronic energies, gas phase; best shapes found; ±0.4 kcal/mol)

| isomer | energy |
|---|---|
| CC1=C(CO)OC=CC1 | 0.0 |
| C=C1CC[C@@H]2O[C@]12CO | 8.1 |
| C[C@@]12C[C@@H]1CO/C2=C\O | 8.1 |
| CC1=C2COC(CC1)O2 | 19.6 |